Easiest computed reactions found for CC(C)CC=O, by partner (electronic energies, gas phase; relative to separate molecules)

barrier and reaction energy in eV
formic acid → CC(C)CC(O)OC=O   0.36 ± 0.02   -0.57 ± 0.02
ethanol → CCOC(O)CC(C)C   1.43 ± 0.02   -0.57 ± 0.02
hydrogen cyanide → CC(C)/C=C/OC=N   1.71 ± 0.02   -0.07 ± 0.02
2-methoxybutadiene → CO/C(C)=C/CC(C=O)C(C)C   1.96 ± 0.09   -0.86 ± 0.02
nitrone → CN(O)CC(C)(C)CC=O   2.09 ± 0.03   -0.85 ± 0.03